Isomers, calculated energies in kcal/mol (gas phase, no zero-point energy; best shapes found)

COC(=O)c1ccc(C)o1 < COC(=O)C=C=CC(C)=O < COC(=O)C#CCC(C)=O
0.0, 27.6 ± 0.5, 34.4 ± 0.4

Cc1scnc1F < C=C1SCN=C1F < C=N/C(F)=C1/CS1 < C=NC1(F)SC1=C < FC12[C]SCN1C2
0.0, 12.9 ± 0.5, 48.7 ± 0.5, 50.2 ± 0.5, 78.6 ± 0.5

CSc1ccc(OP(=O)(O)O)o1 < O=P(O)(O)O[C@@H]1C=C[C@@]2(CS2)O1 < CS#C/C=C\C(=O)OP(=O)(O)O
0.0, 5.3 ± 0.8, 31.3 ± 0.8

C#CCCC(=O)OCc1ccc(C#N)cc1 < N#Cc1ccc(COC2=CCC=CO2)cc1 < N#Cc1ccc(COC2(O)C=C=CC2)cc1
0.0, 0.2 ± 1.1, 58.9 ± 1.1

CC(Cl)CC(=O)Cl < C=C(O)C(C)(Cl)Cl < C[C@@]1(Cl)C[C@@]1(O)Cl
0.0, 20.0 ± 0.5, 29.4 ± 0.5

O=C(O)CC(=O)OCOC(F)(F)F < O=C(C=C(O)O)OCOC(F)(F)F < O=C(O)/C=C(\O)OCOC(F)(F)F < O=C(O)/C=C(/O)OCOC(F)(F)F
0.0, 8.1 ± 0.9, 9.4 ± 0.9, 23.0 ± 0.9

CC1(C)CC(=O)OC1CO < C=C(C)CC(=O)OCCO < C=C(C)CC1(O)OCCO1 < CC1=CC(OCCO)OC1 < C=C1COC(OCCO)C1
0.0, 19.1 ± 0.4, 25.0 ± 0.4, 35.0 ± 0.4, 41.8 ± 0.4

CC(C)(C)c1ccc(B(O)O)o1 < CC(C)(C)C(=O)C=C=CB(O)O < CC(C)(C)C=C=CC(=O)B(O)O < CC(C)(C)[C@@]1(O)OB(O)C2=C[C@H]21
0.0, 27.3 ± 0.9, 35.4 ± 0.8, 64.8 ± 0.8

C=C(C#N)C(=C)CC < CC[C@]12C[C@@]1(C#N)C2 < CCC1=CC(=C=N)C1
0.0, 24.0 ± 0.6, 36.6 ± 0.6

CSCC1OC[SiH2]O1 < CSCC(=O)OC[SiH3] < OC1(OC[SiH3])CSC1 < CS/C=C(\O)OC[SiH3] < CS/C=C(/O)OC[SiH3]
0.0, 17.0 ± 0.6, 38.9 ± 0.6, 39.2 ± 0.6, 44.7 ± 0.6